Isomers, calculated energies in kcal/mol (gas phase, no zero-point energy; best shapes found; machine-learned potential)

| isomer | energy |
|---|---|
| CC1(CO)CCCC1 | 0.0 |
| C=C(CO)CCCC | 15.8 ± 0.3 |
| CCCCC1(C)CO1 | 22.5 ± 0.3 |

---

| isomer | energy |
|---|---|
| CS(=O)COCOCC=O | 0.0 |
| [CH2-][S+](O)COCOCC=O | 28.9 ± 0.7 |
| C[S+](O)[CH-]OCOCC=O | 29.3 ± 0.7 |